Isomers by computed energy, kJ/mol (gas phase, electronic energies; best shapes found; machine-learned potential)

| isomer | energy |
|---|---|
| C=NC(=[SH+])N=C=C1[BH2-]C1(C)C | 0 |
| C=[NH+]C(=S)N=C=C1[BH2-]C1(C)C | 47 ± 3 |
| BC(C)(C)C#CN1S/C1=N\C | 138 ± 3 |

| isomer | energy |
|---|---|
| C#C/C(=C/O)C(C)OCC | 0 |
| C#C[C@@H](C=O)[C@@H](C)OCC | 2 ± 2 |
| CCOC(C)C1=C=COC1 | 134 ± 2 |

| isomer | energy |
|---|---|
| C=C(C)/C=C(\CC(=O)[O-])OC | 0 |
| C=C(C)/C=C(/[O-])CC(=O)OC | 12 ± 2 |
| C=C(C)/[C-]=C(/O)CC(=O)OC | 170 ± 2 |
| C=C([CH2-])/C=C(/O)CC(=O)OC | 185 ± 2 |

| isomer | energy |
|---|---|
| C=C([O-])CF | 0 |
| C/C([O-])=C\F | 24 ± 2 |
| [CH2-]/C(O)=C\F | 152 ± 2 |
| C/C(O)=[C-]\F | 157 ± 2 |

| isomer | energy |
|---|---|
| C=C(CC(=O)[O-])OC | 0 |
| C=C([O-])CC(=O)OC | 33 ± 1 |
| C=C(O)/C=C(/[O-])OC | 35 ± 1 |
| C=C([CH2-])OC(=O)OC | 167 ± 1 |
| [CH-]=C(O)CC(=O)OC | 207 ± 1 |

| isomer | energy |
|---|---|
| CC(C=C=S)C(=S)CCl | 0 |
| C=C(S)SC1=CC1(C)Cl | 109 ± 3 |
| CC1C=C1SC(=S)CCl | 111 ± 3 |
| CC1C=C1S/C(S)=C\Cl | 144 ± 3 |
| CC1C[C-]1[S+]1S/C1=C/Cl | 174 ± 3 |